Loss of acetylene: 5 computed examples (gas phase, electronic energies; closed-shell steps only)

(barrier; kcal/mol)
C=COC(=C=C(N)CCl)NN → C#C.NNC(=O)/C=C(/N)CCl: 41.6 ± 0.8
C=COC=C → C#C.CC=O: 62.3 ± 0.3
C=CN(CC)/C(Cl)=C/O → C#C.CC/N=C(\Cl)CO: 70.1 ± 0.6
C=C=C(C=C)NCC → C#C.CC#CNCC: 74.8 ± 0.6
C=COC=C → C#C.C=CO: 83.9 ± 0.2